Easiest reactions found, calculated (gas phase, electronic energies; reactants and products apart)

N#CSC1=CC1.N/C=C(/Cl)CN

| product | barrier (kcal/mol) | reaction energy (kcal/mol) | kind |
|---|---|---|---|
| N#CS[C@@H]1C[C@H]1[C@](Cl)(C=N)CN | 15.9 ± 0.8 | -54.5 ± 0.8 | addition |

OC(=C=S)/C(O)=C/P

| product | barrier (kcal/mol) | reaction energy (kcal/mol) | kind |
|---|---|---|---|
| OC1=C(S)C1(O)C=P | 40.0 ± 0.7 | 26.3 ± 0.6 |  |
| [O-]/C(C#[S+])=C(/O)CP | 42.2 ± 0.6 | 18.3 ± 2.1 | [1,4] hydrogen shift |
| O=C(C=S)/C(O)=C/P | 50.2 ± 2.1 | -15.6 ± 0.6 | [1,3] hydrogen shift |
| O=C=CP.OC=C=S | 99.5 ± 0.6 | 21.8 ± 0.6 |  |

C=NCSN.OC12CC1=N2

| product | barrier (kcal/mol) | reaction energy (kcal/mol) | kind |
|---|---|---|---|
| NSCNCN1C2=CC21O | 30.1 ± 0.7 | -9.6 ± 0.7 | addition |

CC[C@@](N)(CN)[C@H](O)F

| product | barrier (kcal/mol) | reaction energy (kcal/mol) | kind |
|---|---|---|---|
| CCC(N)(C=O)CN.F | 47.5 ± 0.6 | 14.2 ± 0.6 | loss of hydrogen fluoride |
| CCC[C@@]1(N)O[C@@H]1F.N | 83.2 ± 0.6 | 26.9 ± 0.6 | loss of ammonia |
| CCC(N)CN.O=CF | 93.0 ± 0.6 | 15.1 ± 0.6 |  |
| CC[C@@H](F)[C@](N)(O)CN | 103.2 ± 0.7 | 3.1 ± 0.6 |  |
| CC.N=C(CN)C(O)F | 105.9 ± 0.6 | 23.9 ± 0.6 | loss of ethane |
| C=N.CC[C@H](N)[C@H](O)F | 108.9 ± 0.6 | 24.6 ± 0.6 |  |
| CC(CN)(CN)C(O)F | 128.0 ± 0.6 | 5.5 ± 0.6 |  |